Calculated reactions (electronic energies, gas phase; closed-shell steps only)

**O=C1OB(O)CC/C1=N/O**
1. O=NC1CCB(O)OC1=O; Ea = 79.5 ± 0.7 kcal/mol

---

**C=C(C)C(C=N)CCC**
1. C=C(C)/C(=C\N)CCC; Ea = 67.7 ± 0.6 kcal/mol
2. C#CC.CCC/C=C\N; Ea = 70.4 ± 0.6 kcal/mol
3. CC1(C)CCCC1C=N; Ea = 74.4 ± 2.1 kcal/mol
4. C#N.C=C(C)CCCC; Ea = 103.4 ± 2.1 kcal/mol

---

**CC(C)(O)OC(C)(C)SCF**
1. CC(C)(O)SCF.CC(C)=O; Ea = 43.7 ± 0.8 kcal/mol
2. C=C(C)SCF.CC(C)(O)O; Ea = 64.2 ± 0.8 kcal/mol
3. C=C(C)OC(C)(C)SCF.O; Ea = 77.3 ± 0.8 kcal/mol
4. C.CC(=O)OC(C)(C)SCF; Ea = 85.4 ± 0.8 kcal/mol
5. CC(C)(O)OCF.CC(C)=S; Ea = 85.8 ± 0.8 kcal/mol

---

**CN(C)CCCF**
1. C=CCF.CNC; Ea = 62.3 ± 0.5 kcal/mol
2. C=CCN(C)C.F; Ea = 62.8 ± 0.5 kcal/mol
3. CN(C)C1CC1.F; Ea = 82.9 ± 0.5 kcal/mol
4. C=CF.CN(C)C; Ea = 86.0 ± 0.5 kcal/mol
5. CN1CCCC1.F; Ea = 88.1 ± 0.5 kcal/mol
6. C=C.CN(C)CF; Ea = 104.5 ± 0.7 kcal/mol

---

**CO[C@@H](O)[C@@H](C)CO**
1. CC(C=O)CO.CO; Ea = 45.0 ± 0.3 kcal/mol
2. C=C(C)C(O)OC.O; Ea = 75.8 ± 0.3 kcal/mol
3. CCCO.COC=O; Ea = 90.5 ± 0.3 kcal/mol
4. C=O.CCC(O)OC; Ea = 97.7 ± 0.4 kcal/mol
5. CC[C@@H](O)[C@H](O)OC; Ea = 108.6 ± 0.4 kcal/mol

---

**CC(=O)CCCC1CCC1**
1. C=C(C)O.C=CC1CCC1; Ea = 63.3 ± 0.4 kcal/mol
2. C=C(O)CCCC1CCC1; Ea = 68.5 ± 0.4 kcal/mol
3. C=C.C=CCCCC(C)=O; Ea = 69.0 ± 2.0 kcal/mol
4. C=CCCCCCC(C)=O; Ea = 79.3 ± 2.0 kcal/mol
5. C=C=O.CCCC1CCC1; Ea = 93.2 ± 0.4 kcal/mol
6. CC(=O)C[C@@H]1CC[C@H](C)C1; Ea = 94.6 ± 2.0 kcal/mol

---

**C/N=C\[C@@](O)(S)[C@@H](C)Cl**
1. C/N=C\C(=S)C(C)Cl.O; Ea = 39.4 ± 0.6 kcal/mol
2. C/N=C\C(=O)C(C)Cl.S; Ea = 49.3 ± 0.6 kcal/mol

---

**S=C1CONC1Cl**
1. Cl.S=C1C=NOC1; Ea = 28.0 ± 0.5 kcal/mol
2. C=C([S-])C(Cl)[NH+]=O; Ea = 41.5 ± 2.1 kcal/mol
3. [S-]C1=CO[NH2+]C1Cl; Ea = 62.0 ± 0.5 kcal/mol
4. N=C(Cl)C(=S)CO; Ea = 69.3 ± 0.5 kcal/mol
5. SC1=C(Cl)NOC1; Ea = 73.0 ± 0.5 kcal/mol